Computed reactions, easiest found (gas phase, no zero-point energy; products apart; machine-learned potential)

{
 "reactant": "CNC(C)OC(C)C",
 "reactions_kcal_mol": [
  {
   "product": "C/C=N/C.CC(C)O",
   "reaction_energy": 13,
   "barrier": 53,
   "error": 1
  },
  {
   "product": "C=CC.CNC(C)O",
   "reaction_energy": 18,
   "barrier": 71,
   "error": 1,
   "type": "loss of propene"
  },
  {
   "product": "C=COC(C)C.CN",
   "reaction_energy": 22,
   "barrier": 75,
   "error": 1,
   "type": "loss of methylamine"
  },
  {
   "product": "CCC.CNC(C)=O",
   "reaction_energy": -12,
   "barrier": 93,
   "error": 2
  }
 ]
}